Loss of isocyanic acid, calculated barrier and reaction energy (gas phase, no zero-point energy; products apart; closed-shell steps only; from a machine-learned potential, ±0.6 kcal/mol)

barrier, reaction energy in kcal/mol
C=C(C)C(F)(C=O)OC=N → CC(C)=C(F)C=O.N=C=O: 57, -9
CC/C(Cl)=C(\C)N=C=O → C=C=C(Cl)CC.N=C=O: 91, 35
CC1=C(OC#N)CCN=C1 → CC1=C=CCN=C1.N=C=O: 57, 34
N#COC1=NNC1 → N=C=O.[CH-]1C2=N[NH+]12: 77, 63
CC(C)(CNN)C(N)=O → CC(C)CNN.N=C=O: 89, 18